Calculated reaction path (gas phase, no zero-point energy; ±0.6 kcal/mol)

C=C1S[C@H](C)C2=CC[C@@H]12 → C=CC1=CC(=C)SC1C (ring opening)

Reactant (Å):
C 1.2 0.1 2.5
C 0.9 0.0 1.2
S 1.7 -1.1 0.1
C 0.4 -1.0 -1.2
C 1.0 -0.3 -2.5
C -0.6 -0.2 -0.6
C -1.9 -0.2 -0.1
C -1.7 0.8 1.0
C -0.2 0.8 0.5
H 0.7 0.8 3.2
H 2.0 -0.5 3.0
H 0.1 -2.0 -1.5
H 0.2 -0.3 -3.3
H 1.3 0.7 -2.3
H 1.9 -0.9 -2.9
H -2.8 -0.8 -0.4
H -1.8 0.4 2.0
H -2.2 1.7 0.9
H 0.2 1.8 0.2

Transition state (Å), 24.9 kcal/mol above it:
C 1.8 0.7 2.2
C 1.1 0.2 1.2
S 1.6 -1.3 0.3
C 0.4 -1.1 -1.1
C 1.0 -0.5 -2.3
C -0.7 -0.2 -0.4
C -2.0 -0.1 -0.3
C -2.2 0.4 1.0
C -0.2 0.7 0.6
H 1.4 1.6 2.7
H 2.7 0.3 2.6
H -0.0 -2.1 -1.3
H 0.3 -0.3 -3.1
H 1.4 0.5 -2.1
H 1.8 -1.1 -2.7
H -2.8 -0.4 -1.0
H -1.8 -0.2 1.8
H -3.0 1.1 1.2
H -0.3 1.8 0.5

Product (Å), at -22.1 kcal/mol:
C 2.4 0.7 2.2
C 1.6 0.2 1.2
S 1.9 -1.2 0.2
C 0.4 -1.1 -0.7
C 0.6 -0.8 -2.2
C -0.4 -0.0 -0.0
C -1.8 0.2 -0.4
C -2.8 0.7 0.4
C 0.2 0.6 1.0
H 2.0 1.5 2.8
H 3.4 0.3 2.3
H -0.2 -2.1 -0.6
H -0.4 -0.8 -2.7
H 1.1 0.2 -2.3
H 1.2 -1.6 -2.7
H -2.1 0.0 -1.5
H -2.6 0.9 1.4
H -3.8 0.9 0.0
H -0.2 1.4 1.5

Bond lengths, start to saddle to product (Å; atoms in order): C8–C9 1.57, 2.10, 3.05


OC1(C#CF)S/C1=C\Br → O=C(C#CF)/C(S)=C/Br

Reactant (Å):
O 1.6 0.3 -1.0
C 0.5 -0.3 -0.4
C 0.9 -1.1 0.7
C 1.2 -1.8 1.6
F 1.5 -2.5 2.6
S -0.9 -1.0 -1.5
C -0.8 0.3 -0.5
C -1.5 1.4 0.0
Br -3.2 1.7 -0.5
H 1.3 0.9 -1.7
H -1.1 2.1 0.7

Transition state (Å), 13.2 kcal/mol above it:
O 1.7 0.0 -1.2
C 0.6 -0.1 -0.4
C 0.9 -0.7 0.9
C 1.1 -1.2 1.9
F 1.3 -1.7 3.1
S -1.0 -0.6 -2.2
C -0.7 0.2 -0.8
C -1.5 1.0 0.1
Br -3.2 1.4 -0.4
H 1.3 0.3 -2.1
H -1.1 1.4 1.0

Product (Å), at -22.4 kcal/mol:
O 1.7 -0.6 -1.1
C 0.8 -0.3 -0.4
C 1.1 -0.3 1.1
C 1.3 -0.4 2.2
F 1.6 -0.4 3.5
S -0.9 0.1 -2.5
C -0.5 0.1 -0.8
C -1.5 0.5 0.1
Br -3.2 1.0 -0.4
H 0.4 -0.3 -2.8
H -1.3 0.5 1.2

Changing bonds at start, saddle and product (Å; atoms numbered as listed): O1–H10 0.96, 0.98, 2.14; C2–S6 1.92, 2.48, 2.77; S6–H10 2.87, 2.43, 1.34


FC(F)(F)c1ccc[nH]1 → FC(F)(F)C1=NCC=C1 ([1,5] hydrogen shift)

Reactant (Å):
C 0.1 0.1 1.9
C -0.8 -0.4 0.8
C -0.2 -0.1 -0.4
N 1.0 0.6 -0.1
C 1.1 0.7 1.3
C -0.6 -0.4 -1.8
F -0.4 0.7 -2.6
F -1.8 -0.8 -1.8
F 0.2 -1.4 -2.3
H -0.1 0.0 2.9
H -1.7 -1.0 0.9
H 1.6 1.0 -0.8
H 2.0 1.2 1.7

Transition state (Å), 49.6 kcal/mol above it:
C 0.9 0.8 1.3
C 1.0 0.5 -0.1
C -0.1 -0.2 -0.4
N -0.9 -0.4 0.7
C -0.3 0.3 1.8
C -0.5 -0.7 -1.7
F 0.3 -0.3 -2.7
F -1.8 -0.3 -2.0
F -0.5 -2.1 -1.8
H 1.6 1.4 1.9
H 1.8 0.7 -0.7
H -1.3 0.7 1.1
H -0.6 0.1 2.8

Product (Å), at +16.9 kcal/mol:
C 0.8 1.0 1.2
C 1.0 0.5 -0.1
C -0.2 -0.2 -0.4
N -1.1 -0.3 0.5
C -0.5 0.4 1.7
C -0.5 -0.9 -1.7
F 0.4 -0.5 -2.7
F -1.7 -0.6 -2.2
F -0.4 -2.2 -1.6
H 1.5 1.6 1.8
H 1.8 0.7 -0.8
H -1.2 1.2 1.9
H -0.4 -0.2 2.5

Bond lengths, start to saddle to product (Å; atoms in order): N4–H12 1.00, 1.28, 2.08; C5–H12 2.11, 1.28, 1.09